Substituent effects on [R]C#C with formonitrile oxide (addition), computed (electronic energies, gas phase; relative to separate molecules; lowest routes found)

R = tert-butyl: C#CC(C)(C)C.C#[N+][O-] → C=NOC#CC(C)(C)C

| R | barrier (kcal/mol) | reaction energy (kcal/mol) |
|---|---|---|
| tert-butyl | 43.0 ± 0.6 | -12.0 ± 0.6 |
| 2-thienyl | 39.2 ± 0.7 | -13.1 ± 0.7 |
| H | 44.6 ± 0.4 | -13.0 ± 0.4 |
| 4-fluorophenyl | 39.9 ± 0.9 | -12.6 ± 0.8 |
| vinyl | 39.7 ± 0.5 | -12.7 ± 0.5 |